Easiest reactions found, calculated (gas phase, electronic energies; products apart; closed-shell steps only; machine-learned potential)

Reactant: CC/C(ON=N)=C(\Br)CON
Product: CC/C(O)=C(\Br)CON.N#N
Reaction energy: -81 ± 1 kcal/mol
Barrier: 13 ± 2 kcal/mol

* * *

Reactant: CCN(C)C(C)CO
Product: C=C.CNC(C)CO
Reaction energy: 21 ± 1 kcal/mol
Barrier: 72 ± 1 kcal/mol

Reactant: CCN(C)C(C)CO
Product: C=C(C)N(C)CC.O
Reaction energy: 7 ± 1 kcal/mol
Barrier: 77 ± 1 kcal/mol

Reactant: CCN(C)C(C)CO
Product: C=O.CCN(C)CC
Reaction energy: 22 ± 1 kcal/mol
Barrier: 96 ± 1 kcal/mol

* * *

Reactant: CC[C@@H](C)[C@H](OC)[C@@](C)(N)O
Product: CC[C@@H](C)[C@H](OC)C(C)=O.N
Reaction energy: 7 ± 1 kcal/mol
Barrier: 41 ± 1 kcal/mol

Reactant: CC[C@@H](C)[C@H](OC)[C@@](C)(N)O
Product: CC[C@@H](C)[C@H](OC)C(C)=N.O
Reaction energy: 11 ± 1 kcal/mol
Barrier: 58 ± 1 kcal/mol

Reactant: CC[C@@H](C)[C@H](OC)[C@@](C)(N)O
Product: CC[C@@H](C)[C@@H](N)C(C)=O.CO
Reaction energy: 9 ± 1 kcal/mol
Barrier: 67 ± 1 kcal/mol

Reactant: CC[C@@H](C)[C@H](OC)[C@@](C)(N)O
Product: CC(N)=O.CCC(C)COC
Reaction energy: -1 ± 1 kcal/mol
Barrier: 82 ± 1 kcal/mol

* * *

Reactant: CC(=S)C#CCN(C)C
Product: C=C(S)C#CCN(C)C
Reaction energy: 4 ± 1 kcal/mol
Barrier: 60 ± 1 kcal/mol

Reactant: CC(=S)C#CCN(C)C
Product: C=C1S/C1=C\CN(C)C
Reaction energy: 3 ± 1 kcal/mol
Barrier: 82 ± 2 kcal/mol

* * *

Reactant: CC(C(=O)Br)C(C)(C)N
Product: C/C(=C(/O)Br)C(C)(C)N
Reaction energy: 15 ± 1 kcal/mol
Barrier: 48 ± 1 kcal/mol

Reactant: CC(C(=O)Br)C(C)(C)N
Product: C[C@@H]1C(C)(C)N[C@@]1(O)Br
Reaction energy: 16 ± 1 kcal/mol
Barrier: 50 ± 1 kcal/mol

Reactant: CC(C(=O)Br)C(C)(C)N
Product: CC(C)=C(C)C(=O)Br.N
Reaction energy: 16 ± 1 kcal/mol
Barrier: 60 ± 1 kcal/mol

Reactant: CC(C(=O)Br)C(C)(C)N
Product: C=C(C)C(C)C(=O)Br.N
Reaction energy: 17 ± 1 kcal/mol
Barrier: 71 ± 1 kcal/mol

Reactant: CC(C(=O)Br)C(C)(C)N
Product: C.CC(=N)C(C)C(=O)Br
Reaction energy: 15 ± 1 kcal/mol
Barrier: 103 ± 1 kcal/mol

* * *

Reactant: C=C[C@@H](C)N[C@](S)(C#N)CC
Product: C=C[C@@H](C)[NH2+][C@]([S-])(C#N)CC
Reaction energy: 16 ± 1 kcal/mol
Barrier: 29 ± 1 kcal/mol

Reactant: C=C[C@@H](C)N[C@](S)(C#N)CC
Product: C=C.C=CC(C)NC(S)=C=N
Reaction energy: 52 ± 1 kcal/mol
Barrier: 74 ± 1 kcal/mol

Reactant: C=C[C@@H](C)N[C@](S)(C#N)CC
Product: CC[C@@](S)(C#N)N1[C@H](C)[C@H]1C
Reaction energy: 8 ± 1 kcal/mol
Barrier: 75 ± 1 kcal/mol

Reactant: C=C[C@@H](C)N[C@](S)(C#N)CC
Product: C=CC(C)/N=C(/S)CC.[C-]#[NH+]
Reaction energy: 31 ± 1 kcal/mol
Barrier: 92 ± 2 kcal/mol

* * *

Reactant: C[C@@H](S)[C@@H](C)Br
Product: Br.C/C=C(\C)S
Reaction energy: 20 ± 1 kcal/mol
Barrier: 55 ± 1 kcal/mol

Reactant: C[C@@H](S)[C@@H](C)Br
Product: Br.C=CC(C)S
Reaction energy: 23 ± 1 kcal/mol
Barrier: 57 ± 1 kcal/mol

Reactant: C[C@@H](S)[C@@H](C)Br
Product: Br.CC(C)C=S
Reaction energy: 21 ± 1 kcal/mol
Barrier: 62 ± 1 kcal/mol

Reactant: C[C@@H](S)[C@@H](C)Br
Product: C/C=C(\C)Br.S
Reaction energy: 22 ± 1 kcal/mol
Barrier: 74 ± 1 kcal/mol

Reactant: C[C@@H](S)[C@@H](C)Br
Product: CC(S)CCBr
Reaction energy: 2 ± 1 kcal/mol
Barrier: 74 ± 1 kcal/mol

Reactant: C[C@@H](S)[C@@H](C)Br
Product: C.CC(Br)C=S
Reaction energy: 21 ± 1 kcal/mol
Barrier: 87 ± 1 kcal/mol

* * *

Reactant: C#C[C@@](P)(C(C)=O)[C@@](C)(S)Cl
Product: C#C/C(P)=C(\C)O.CC(=S)Cl
Reaction energy: 18 ± 1 kcal/mol
Barrier: 36 ± 1 kcal/mol

Reactant: C#C[C@@](P)(C(C)=O)[C@@](C)(S)Cl
Product: C#CC(P)(C(=C)S)C(C)=O.Cl
Reaction energy: 19 ± 1 kcal/mol
Barrier: 40 ± 1 kcal/mol

Reactant: C#C[C@@](P)(C(C)=O)[C@@](C)(S)Cl
Product: C=C=C(P)C(C)=O.CC(=S)Cl
Reaction energy: 10 ± 1 kcal/mol
Barrier: 41 ± 1 kcal/mol

Reactant: C#C[C@@](P)(C(C)=O)[C@@](C)(S)Cl
Product: C#CC(P)(C(C)=O)[C-](C)[SH+]Cl
Reaction energy: 30 ± 1 kcal/mol
Barrier: 41 ± 1 kcal/mol

Reactant: C#C[C@@](P)(C(C)=O)[C@@](C)(S)Cl
Product: C#C[C@@](P)(C(=C)O)[C@@](C)(S)Cl
Reaction energy: 16 ± 1 kcal/mol
Barrier: 72 ± 1 kcal/mol

* * *

Reactant: COCC1(O)C=C([O-])OC1=O
Product: COC/C(=C/C(=O)O)C(=O)[O-]
Reaction energy: -25 ± 1 kcal/mol
Barrier: 20 ± 1 kcal/mol

Reactant: COCC1(O)C=C([O-])OC1=O
Product: COC1(CO)C=C([O-])OC1=O
Reaction energy: -5 ± 1 kcal/mol
Barrier: 49 ± 1 kcal/mol

* * *

Reactant: CCC(C)P(CO)CO
Product: C=O.CCC(C)PCO
Reaction energy: 20 ± 1 kcal/mol
Barrier: 51 ± 1 kcal/mol

Reactant: CCC(C)P(CO)CO
Product: C=P(O)(CO)C(C)CC
Reaction energy: -5 ± 1 kcal/mol
Barrier: 65 ± 1 kcal/mol

Reactant: CCC(C)P(CO)CO
Product: CC1CCCP1CO.O
Reaction energy: -10 ± 1 kcal/mol
Barrier: 96 ± 2 kcal/mol

* * *

Reactant: C=C(CCC)CSC
Product: C=C(C)CCC.C=S
Reaction energy: 26 ± 1 kcal/mol
Barrier: 43 ± 1 kcal/mol

Reactant: C=C(CCC)CSC
Product: C=C.C=C(C)CSC
Reaction energy: 25 ± 1 kcal/mol
Barrier: 62 ± 1 kcal/mol

Reactant: C=C(CCC)CSC
Product: CCC/C(=C/S)CC
Reaction energy: -2 ± 1 kcal/mol
Barrier: 80 ± 1 kcal/mol

Reactant: C=C(CCC)CSC
Product: CSCC1CCCC1
Reaction energy: -12 ± 1 kcal/mol
Barrier: 107 ± 1 kcal/mol

* * *

Reactant: C#CC(C)(Cl)/N=N\C
Product: C/N=N\C=C=C(C)Cl
Reaction energy: -5 ± 1 kcal/mol
Barrier: 30 ± 2 kcal/mol